Calculated reactions, lowest barriers found (gas phase, electronic energies; reactants and products apart; closed-shell steps only)

**C#CCOC(N)(CC)OCC**
  C#CCO.CCOC(=N)CC   energy change 35 ± 3 kJ/mol, barrier 202 ± 3 kJ/mol
  C#CCOC(=N)CC.CCO   energy change 40 ± 3 kJ/mol, barrier 208 ± 3 kJ/mol
  C#CCO/C(N)=C\C.CCO   energy change 101 ± 3 kJ/mol, barrier 242 ± 3 kJ/mol
  CC/C=C1/COC(N)(CC)O1   energy change -166 ± 3 kJ/mol, barrier 343 ± 3 kJ/mol

* * *

**C[C@@H]1CCO[C@@]1(C)C=S**
  C/C(=C/S)C(C)CC=O   energy change 7 ± 3 kJ/mol, barrier 182 ± 3 kJ/mol
  C=CCCO/C(C)=C/S   energy change 72 ± 3 kJ/mol, barrier 209 ± 3 kJ/mol
  C/C=C\CO/C(C)=C\S   energy change 81 ± 3 kJ/mol, barrier 246 ± 3 kJ/mol
  C=C(C=S)C(C)CCO   energy change 43 ± 3 kJ/mol, barrier 274 ± 3 kJ/mol
  CC(=C=S)C(C)CCO   energy change 49 ± 3 kJ/mol, barrier 280 ± 3 kJ/mol
  C=C[C@@H](C)[C@@](C)(O)C=S   energy change 34 ± 3 kJ/mol, barrier 360 ± 3 kJ/mol

* * *

**CC1(C)OC12C=CC2**
  C=C/C=C1/OC1(C)C   energy change -18 ± 1 kJ/mol, barrier 140 ± 2 kJ/mol
  C=C(C)C1(O)C=CC1   energy change -27 ± 1 kJ/mol, barrier 247 ± 1 kJ/mol
  CC(C)(O)C1=CC=C1   energy change 109 ± 1 kJ/mol, barrier 280 ± 1 kJ/mol
  C=C(C)OC1=CCC1   energy change -12 ± 1 kJ/mol, barrier 286 ± 2 kJ/mol

* * *

**COC1=CC(=N)C(=O)N1O**
  COC1=CC(=N)C(O)=[N+]1[O-]   energy change 54 ± 3 kJ/mol, barrier 90 ± 3 kJ/mol
  COC1=NC(=O)C(=N)C1O   energy change -176 ± 3 kJ/mol, barrier 183 ± 9 kJ/mol
  CC1C(=N)C(=O)N(O)C1=O   energy change -150 ± 3 kJ/mol, barrier 240 ± 9 kJ/mol
  COC1=[N+]([O-])C(=O)C(N)=C1   energy change 36 ± 3 kJ/mol, barrier 272 ± 3 kJ/mol
  COC12CC(=N)C(=O)N1O2   energy change 45 ± 3 kJ/mol, barrier 277 ± 3 kJ/mol
  C=C(OC)N(O)C(=O)C#N   energy change 36 ± 3 kJ/mol, barrier 377 ± 3 kJ/mol
  C[OH+]/[C-]=C/C(=N)C(=O)N=O   energy change 437 ± 9 kJ/mol, barrier 511 ± 3 kJ/mol

* * *

**C=NC1=C(OC(C)C)[SiH]1C**
  C=N[C]/C(OC(C)C)=[SiH]\C   energy change 140 ± 3 kJ/mol, barrier 157 ± 3 kJ/mol
  CC(C)C/N=C1\C(=O)[SiH]1C   energy change 27 ± 3 kJ/mol, barrier 264 ± 3 kJ/mol
  CC(C)O[C@@]12CN=C1[Si@@H]2C   energy change 169 ± 3 kJ/mol, barrier 319 ± 3 kJ/mol
  CC[N+]#CC(=[SiH-])OC(C)C   energy change 88 ± 3 kJ/mol, barrier 387 ± 3 kJ/mol
  C[C@@H]1CCN=C2[C@H](O1)[Si@@H]2C   energy change 6 ± 3 kJ/mol, barrier 421 ± 3 kJ/mol

* * *

**CC1(S)CC1=N**
  C=C(N)C(C)=S   energy change -111 ± 2 kJ/mol, barrier 133 ± 9 kJ/mol
  C=C(C)C(=N)S   energy change -105 ± 2 kJ/mol, barrier 217 ± 2 kJ/mol
  CC1(C)SC1=N   energy change -91 ± 2 kJ/mol, barrier 302 ± 2 kJ/mol
  CC(S)CC#N   energy change -161 ± 2 kJ/mol, barrier 314 ± 2 kJ/mol

* * *

**C[C@@H](CSN)C[C@H](C)Cl**
  C/C=C\C(C)CSN.Cl   energy change 95 ± 3 kJ/mol, barrier 238 ± 3 kJ/mol
  C/C=C/C(C)CSN.Cl   energy change 86 ± 3 kJ/mol, barrier 242 ± 3 kJ/mol
  C=CCC(C)CSN.Cl   energy change 93 ± 3 kJ/mol, barrier 243 ± 3 kJ/mol

* * *

**CC1C=C(O)N1O**
  C/C=C/C(O)=N/O   energy change -127 ± 2 kJ/mol, barrier 84 ± 2 kJ/mol
  C[C@@H]1N=C(O)[C@H]1O   energy change -182 ± 2 kJ/mol, barrier 209 ± 9 kJ/mol
  CC(C=C=O)NO   energy change -52 ± 2 kJ/mol, barrier 237 ± 2 kJ/mol
  CC1CC(=O)N1O   energy change -109 ± 2 kJ/mol, barrier 248 ± 2 kJ/mol

* * *

**CN[C@@H]1C[C@H]1N.F[C@H]1O[C@@]1(F)P**
  CN[C@H](C)[C@H](N)[C@]1(F)O[C@@]1(F)P   energy change -154 ± 4 kJ/mol, barrier 248 ± 4 kJ/mol

* * *

**C=C=NSC.S[Si@@H]1O[C@@H]1Cl**
  C=C1[C@@H](Cl)O[Si@H](S)N1SC   energy change -351 ± 3 kJ/mol, barrier 48 ± 3 kJ/mol

* * *

**CC(=S)[Si]1(C)CC1**
  C=C.CC1=[Si](C)S1   energy change 152 ± 2 kJ/mol, barrier 142 ± 2 kJ/mol
  C=C(S)[Si]1(C)CC1   energy change 14 ± 2 kJ/mol, barrier 247 ± 2 kJ/mol
  C=C[SiH](C)C(C)=S   energy change -27 ± 2 kJ/mol, barrier 263 ± 2 kJ/mol
  C/C=[Si](/C)C(C)=S   energy change 39 ± 2 kJ/mol, barrier 283 ± 9 kJ/mol
  C/C=[Si](\C)C(C)=S   energy change 39 ± 2 kJ/mol, barrier 290 ± 9 kJ/mol

* * *

**CN1C(=C=NS)C1F**
  C[N-]/C([C]N=[SH+])=C/F   energy change 88 ± 3 kJ/mol, barrier 140 ± 2 kJ/mol
  C=NC(F)C#CNS   energy change -49 ± 2 kJ/mol, barrier 187 ± 2 kJ/mol
  [CH2-][N+]1=C(/C=N\S)C1F   energy change 31 ± 2 kJ/mol, barrier 190 ± 2 kJ/mol
  C=NC(F)C=C=NS   energy change -123 ± 2 kJ/mol, barrier 197 ± 3 kJ/mol
  C/N=C(/F)C=C=NS   energy change -161 ± 2 kJ/mol, barrier 198 ± 3 kJ/mol
  CNC(F)C#CN=S   energy change -9 ± 9 kJ/mol, barrier 203 ± 9 kJ/mol
  CN1/C(=C/N=S)C1F   energy change -14 ± 9 kJ/mol, barrier 211 ± 3 kJ/mol